Calculated reaction path (gas phase, electronic energies; from a machine-learned potential, ±0.6 kcal/mol)

F[C@@H]1ONC[C@H](Cl)O1 → Cl.FC1OC=CNO1 (loss of hydrogen chloride)

Reactant (Å):
F -2.229 0.262 0.107
C -1.382 -0.733 -0.303
O -0.757 -1.278 0.793
N 0.131 -0.340 1.426
C 1.140 0.014 0.446
C 0.527 0.573 -0.824
Cl -0.001 2.272 -0.540
O -0.528 -0.226 -1.271
H -1.964 -1.521 -0.768
H -0.445 0.472 1.641
H 1.814 0.739 0.894
H 1.692 -0.893 0.200
H 1.233 0.626 -1.644

Transition state (Å), 50.4 kcal/mol above it:
F -2.215 0.268 0.228
C -1.499 -0.751 -0.258
O -0.804 -1.411 0.689
N 0.141 -0.533 1.356
C 1.089 -0.066 0.379
C 0.585 0.069 -0.945
Cl 0.618 2.760 -0.069
O -0.629 -0.158 -1.276
H -2.128 -1.451 -0.794
H -0.419 0.254 1.681
H 1.200 1.120 0.501
H 2.074 -0.525 0.427
H 1.216 0.393 -1.763

Product (Å), at +12.9 kcal/mol:
F -1.623 0.603 -0.191
C -1.322 -0.714 -0.490
O -0.885 -1.344 0.656
N 0.272 -0.718 1.214
C 1.184 -0.356 0.198
C 0.867 -0.429 -1.092
Cl 0.174 2.872 1.374
O -0.410 -0.732 -1.515
H -2.230 -1.208 -0.814
H -0.058 0.091 1.735
H -0.461 2.253 0.452
H 2.167 -0.071 0.533
H 1.555 -0.279 -1.905

Changing bonds at start, saddle and product (Å; atoms numbered as listed): C5-H11 1.09, 1.20, 3.09; C6-Cl7 1.80, 2.83, 4.18; Cl7-H11 2.77, 1.83, 1.28


CCBC#CC(C)=S → CCB1C=C=C(C)S1

Reactant (Å):
C -0.056 1.828 -1.699
C 0.762 0.730 -2.370
B 0.916 -0.621 -1.607
C 0.190 -0.890 -0.309
C -0.425 -1.095 0.728
C -1.119 -1.320 1.942
C -0.383 -0.947 3.197
S -2.629 -1.937 1.922
H 0.406 2.141 -0.763
H -0.152 2.707 -2.334
H -1.059 1.476 -1.459
H 1.764 1.085 -2.633
H 0.326 0.464 -3.343
H 1.607 -1.486 -2.048
H -0.147 0.117 3.179
H -0.990 -1.176 4.066
H 0.562 -1.488 3.248

Transition state (Å), 44.5 kcal/mol above it:
C -0.656 1.906 -1.997
C -0.231 0.442 -2.161
B 0.250 -0.200 -0.809
C 1.618 -0.085 -0.052
C 1.361 -0.460 1.154
C 0.229 -0.898 1.747
C -0.019 -1.455 3.107
S -1.004 -0.752 0.534
H 0.168 2.506 -1.613
H -0.976 2.339 -2.944
H -1.483 1.996 -1.292
H 0.578 0.378 -2.891
H -1.066 -0.133 -2.571
H 1.059 -1.224 -0.859
H -0.299 -0.657 3.794
H -0.833 -2.175 3.082
H 0.876 -1.938 3.491

Product (Å), at +3.3 kcal/mol:
C -1.311 1.618 -1.987
C -0.088 0.699 -2.012
B 0.321 0.101 -0.625
C 1.554 -0.797 -0.332
C 1.192 -1.458 0.786
C 0.208 -1.077 1.646
C 0.203 -1.193 3.128
S -0.918 -0.070 0.758
H -1.158 2.460 -1.313
H -1.527 2.020 -2.975
H -2.196 1.081 -1.646
H 0.775 1.221 -2.435
H -0.275 -0.138 -2.694
H 2.197 -1.203 -1.100
H -0.027 -0.229 3.582
H -0.554 -1.904 3.462
H 1.171 -1.542 3.480

Changing bonds at start, saddle and product (Å; atoms numbered as listed): B3-H14 1.19, 1.31, 2.33; B3-S8 5.17, 1.92, 1.87; C4-H14 2.32, 1.50, 1.08


CCC1(O)C=CNN=C1O → CCC1(O)C=CNNC1=O ([1,3] hydrogen shift)

Reactant (Å):
C 2.502 -0.032 -0.019
C 1.213 0.045 -0.825
C -0.007 0.559 -0.057
O 0.359 1.841 0.445
C -1.200 0.663 -0.961
C -2.181 -0.247 -0.923
N -2.155 -1.301 -0.036
N -1.365 -1.210 1.091
C -0.406 -0.365 1.076
O 0.354 -0.257 2.188
H 2.425 -0.757 0.788
H 2.738 0.934 0.421
H 3.328 -0.328 -0.666
H 1.342 0.723 -1.671
H 0.955 -0.932 -1.236
H -0.408 2.213 0.888
H -1.208 1.464 -1.684
H -3.025 -0.234 -1.598
H -3.025 -1.753 0.176
H -0.016 -0.877 2.827

Transition state (Å), 40.3 kcal/mol above it:
C 2.559 0.454 0.093
C 1.317 0.248 -0.763
C -0.006 0.532 -0.051
O 0.101 1.845 0.487
C -1.165 0.437 -1.005
C -2.145 -0.474 -0.918
N -2.175 -1.488 0.031
N -1.280 -1.294 1.078
C -0.269 -0.461 1.048
O 0.414 -0.680 2.114
H 2.556 -0.211 0.954
H 2.609 1.477 0.456
H 3.450 0.253 -0.499
H 1.343 0.911 -1.630
H 1.274 -0.774 -1.143
H -0.755 2.086 0.851
H -1.175 1.145 -1.821
H -2.955 -0.516 -1.631
H -3.092 -1.714 0.385
H -0.617 -1.592 2.137

Product (Å), at +2.0 kcal/mol:
C 2.581 0.481 0.058
C 1.304 0.228 -0.731
C -0.005 0.545 0.002
O 0.127 1.872 0.495
C -1.148 0.456 -0.961
C -2.091 -0.485 -0.906
N -2.118 -1.504 0.043
N -1.292 -1.249 1.163
C -0.195 -0.423 1.175
O 0.567 -0.468 2.120
H 2.655 -0.181 0.916
H 2.607 1.505 0.422
H 3.445 0.321 -0.587
H 1.298 0.849 -1.631
H 1.255 -0.810 -1.066
H -0.704 2.122 0.905
H -1.155 1.172 -1.770
H -2.888 -0.554 -1.632
H -3.061 -1.644 0.386
H -1.193 -2.046 1.772

Bond lengths, start to saddle to product (Å; atoms in order): O10-H20 0.96, 1.38, 2.39; N8-H20 2.22, 1.28, 1.01